Calculated reactions, lowest barriers found (electronic energies, gas phase; reactants and products apart; machine-learned potential)

Reactions of OONC1CCNC1

| product | reaction energy (kJ/mol) | barrier (kJ/mol) | kind |
|---|---|---|---|
| O.[O-]/[NH+]=C1/CCNC1 | -181 ± 2 | 66 ± 9 | loss of water |
| N=C1CCNC1.OO | -64 ± 2 | 217 ± 3 |  |

Reactions of C[C@H]1C=C1[C@@H](S)N(C)C

| product | reaction energy (kJ/mol) | barrier (kJ/mol) | kind |
|---|---|---|---|
| C[C@H]1C=C1[C@@H]([S-])[NH+](C)C | 67 ± 3 | 118 ± 3 | [1,3] hydrogen shift |
| CC(S)C=C=CN(C)C | -89 ± 3 | 219 ± 3 |  |
| C#C[C@H](C)[C@@H](S)N(C)C | -71 ± 3 | 293 ± 9 |  |

Reactions of C=C(BC)CN.CCC1(F)CS1

| product | reaction energy (kJ/mol) | barrier (kJ/mol) | kind |
|---|---|---|---|
| C=C(CN)B(C)SC(C)(F)CC | -215 ± 4 | 147 ± 4 |  |

Reactions of C[C@]1(N)[C@@H](F)N1Br

| product | reaction energy (kJ/mol) | barrier (kJ/mol) | kind |
|---|---|---|---|
| CC(=N)/C=N\Br.F | -13 ± 2 | 73 ± 2 | loss of hydrogen fluoride |
| CC(N)(Br)/N=C/F | -147 ± 2 | 83 ± 2 |  |
| C=C(N)C(F)NBr | -51 ± 2 | 161 ± 2 |  |

Reactions of C[C@]1(S)CCO[C@@H]1S

| product | reaction energy (kJ/mol) | barrier (kJ/mol) | kind |
|---|---|---|---|
| CC(S)(C=S)CCO | 47 ± 2 | 150 ± 2 |  |
| CC(S)CCOC=S | 28 ± 2 | 309 ± 2 |  |
| CC(=S)CCO.[CH]S | 334 ± 3 | 349 ± 3 |  |

Reactions of C/C=C(/CC)C(=O)CN

| product | reaction energy (kJ/mol) | barrier (kJ/mol) | kind |
|---|---|---|---|
| C=C/C(CC)=C(\O)CN | 27 ± 3 | 141 ± 3 | [1,5] hydrogen shift |
| C=N.CCC(=C=O)CC | 121 ± 3 | 255 ± 3 |  |
| C=C.CC=C=C(O)CN | 211 ± 3 | 307 ± 3 | loss of ethylene |
| C/C=C/CC.C=N.[C-]#[O+] | 119 ± 3 | 309 ± 3 |  |